Partners for CCC1CS1: lowest computed barriers found (electronic energies, gas phase; relative to separate molecules; closed-shell steps only)

| partner | products | barrier (eV) | reaction energy (eV) |
|---|---|---|---|
| isoprene | C=CC(C)(C)[C@@H](C)[C@H]1CS1 | 3.93 ± 0.03 | -0.76 ± 0.03 |
| methyl vinyl ether | CC[C@@H]1S[C@H]1CCOC | 3.93 ± 0.03 | -0.96 ± 0.03 |
| hydrogen bromide | CCC(Br)CS | 1.27 ± 0.02 | -0.78 ± 0.02 |
| hydrogen cyanide | CCC(S)CC#N | 2.69 ± 0.09 | -1.15 ± 0.02 |
| silane | CCC(C)S[SiH3] | 2.68 ± 0.09 | -1.81 ± 0.02 |
| methanethiol | CCC([S-])C[SH+]C | 2.30 ± 0.02 | 1.13 ± 0.02 |
| dimethylamine | CCC(CS)N(C)C | 1.86 ± 0.02 | -0.63 ± 0.02 |
| N,N-dimethylvinylamine | C/C=C/CSC(C)N(C)C | 1.89 ± 0.03 | -0.77 ± 0.03 |
| hydrazine | CCC(S)CNN | 1.87 ± 0.02 | -0.67 ± 0.02 |